Computed activation energies (gas phase, no zero-point energy; closed-shell steps only; machine-learned potential)

{"reactant": "C[C@@H]1SCN(C)[C@@H]1O", "reactions_kcal_mol": [{"product": "CNCSC(C)C=O", "barrier": 39.5, "error": 0.6}, {"product": "C=CC(O)N(C)CS", "barrier": 73.9, "error": 0.6}, {"product": "CCSCN(C)C=O", "barrier": 89.4, "error": 0.6}]}


{"reactant": "CC#CC(=O)C(=S)Br", "reactions_kcal_mol": [{"product": "CC(=C=C=O)C(=S)Br", "barrier": 51.7, "error": 2.1, "type": "[1,3] shift of a group"}, {"product": "C=C=C1C(=O)C1(S)Br", "barrier": 52.4, "error": 0.7}, {"product": "CC(Br)=C=C([O-])C#[S+]", "barrier": 53.9, "error": 0.6, "type": "[1,4] shift of a group"}, {"product": "C=C=C=C(O)C(=S)Br", "barrier": 62.7, "error": 0.6, "type": "[1,5] hydrogen shift"}, {"product": "CC1=C(C(=S)Br)C1=O", "barrier": 62.9, "error": 0.6}, {"product": "CC#CC(=S)C(=O)Br", "barrier": 66.1, "error": 0.6}, {"product": "C=CC1=[S+]C(Br)=C1[O-]", "barrier": 74.0, "error": 0.6}, {"product": "C=C=C=C=O.S=CBr", "barrier": 76.1, "error": 0.7}]}


{"reactant": "N=C=CN(CBr)CC=S", "reactions_kcal_mol": [{"product": "N=C/C=[N+](\\C=C\\[S-])CBr", "barrier": 34.6, "error": 0.6, "type": "[1,4] hydrogen shift"}, {"product": "N=CC1SC=CN1CBr", "barrier": 35.2, "error": 0.7}, {"product": "N=C=C=[N+](CBr)CC[S-]", "barrier": 54.7, "error": 2.1, "type": "[1,4] hydrogen shift"}, {"product": "N=C=CN(/C=C/S)CBr", "barrier": 56.8, "error": 0.6, "type": "[1,3] hydrogen shift"}]}


{"reactant": "C[SiH2][C@@](C)(CCl)[C@H]1CN1", "reactions_kcal_mol": [{"product": "C[SiH2]NC/C=C(/C)CCl", "barrier": 37.1, "error": 0.6}, {"product": "C=C(C)C1CN1.C[SiH2]Cl", "barrier": 48.8, "error": 0.6}, {"product": "C[SiH2]C(C)(CCl)CC=N", "barrier": 62.4, "error": 2.1}, {"product": "C[SiH2]C(C)(/C=C/N)CCl", "barrier": 65.0, "error": 0.6}, {"product": "C[SiH2]C/C(=C\\CN)CCl", "barrier": 72.3, "error": 2.1}, {"product": "C[C@H]1N[Si@@H](C)[C@@]1(C)CCl", "barrier": 74.6, "error": 2.1}]}


{"reactant": "CC1(Cl)CCNOC1", "reactions_kcal_mol": [{"product": "CC1=CCNOC1.Cl", "barrier": 54.4, "error": 0.6, "type": "loss of hydrogen chloride"}, {"product": "CC1=CONCC1.Cl", "barrier": 55.4, "error": 0.6, "type": "loss of hydrogen chloride"}, {"product": "C=C1CCNOC1.Cl", "barrier": 59.1, "error": 0.6, "type": "loss of hydrogen chloride"}, {"product": "CC1(Cl)CC[NH+]([O-])C1", "barrier": 59.4, "error": 2.1, "type": "[1,2] shift of a group"}, {"product": "CC(Cl)(CO)CC=N", "barrier": 60.2, "error": 2.1}, {"product": "CC(Cl)(C=O)CCN", "barrier": 61.4, "error": 2.1}, {"product": "C[C@@]1(Cl)CO[C@@H](N)C1", "barrier": 83.8, "error": 0.6}]}


{"reactant": "CCC(O)(CO)CF", "reactions_kcal_mol": [{"product": "CC/C(=C/O)CF.O", "barrier": 75.0, "error": 0.6, "type": "loss of water"}, {"product": "CC/C(=C\\O)CF.O", "barrier": 76.3, "error": 0.6, "type": "loss of water"}, {"product": "CCC(=O)CCF.O", "barrier": 80.1, "error": 0.6, "type": "loss of water"}, {"product": "CC.O=C(CO)CF", "barrier": 86.5, "error": 0.6, "type": "loss of ethane"}, {"product": "C=O.CCC(O)CF", "barrier": 98.0, "error": 0.6, "type": "loss of formaldehyde"}, {"product": "CCCC(O)(O)CF", "barrier": 105.4, "error": 0.6}]}


{"reactant": "C[C@@H]1CC(=S)N(O)[C@@H](C)C1", "reactions_kcal_mol": [{"product": "CC1=NC(=S)CC(C)C1.O", "barrier": 78.3, "error": 0.7, "type": "loss of water"}]}


{"reactant": "C=CC(=C)[C@@H]1O[C@@H]1C", "reactions_kcal_mol": [{"product": "C=CO/C=C(\\C)C=C", "barrier": 47.1, "error": 0.3}]}